Addition, calculated (gas phase, electronic energies; relative to separate molecules; closed-shell steps only; from a machine-learned potential)

(barrier; kcal/mol)
Br.C=C/C=C/C(C)C → CC(C)/C=C/C(C)Br: 26.5 ± 0.6
Br.C#C/C=C/C=C → C=C/C=C/C(=C)Br: 28.3 ± 2.1
C#N.C=C(C)OC → C=C(CC=N)OC: 34.8 ± 0.5
C=CC(=C)C.C=CC(=C)C → C=CC(=C)CC(C)C(=C)C: 39.5 ± 0.4
C1=CCC=C1.C=C(C)C=O → C=C(C)C(=O)C1C=CCC1: 41.6 ± 0.5
C#N.C/C=C/C1CCC1 → C=NC(C)C=C1CCC1: 42.5 ± 0.6
C=CCC(=C)C.CS → C=CCC(C)CSC: 49.4 ± 0.6
C/C=C/N.c1c[nH]cn1 → C=C[C@H](N)[C@@H]1CNC=N1: 49.8 ± 0.7
C=CC=C.P → C=CCCP: 49.9 ± 0.4
C=C(C)B(O)O.c1ccoc1 → C=C(C)B(O)OC1CC=CO1: 57.5 ± 0.8